Lowest calculated barriers found (gas phase, no zero-point energy; relative to separate molecules; products apart, ions in contact; closed-shell steps only; machine-learned potential)

C#C/C=C\C=C.NSN1C=CC1
* C=C[C@H]1C=C=C[C@@H]2CN(SN)[C@H]12, energy change -24.0 ± 0.8 kcal/mol; activation energy 23.9 ± 0.8 kcal/mol
* C#CC(/C=C\C)C1=CN(SN)C1, energy change -17.3 ± 0.8 kcal/mol; activation energy 68.5 ± 2.2 kcal/mol

CN1OC[C@](C)(F)[C@@]1(C)NO
* CN1OC[C@](C)(F)[C@@]1(C)[NH2+][O-], energy change +17.2 ± 0.8 kcal/mol; activation energy 54.8 ± 0.8 kcal/mol
* C=N[C@](C)(NO)[C@@](C)(F)CO, energy change -23.1 ± 0.8 kcal/mol; activation energy 56.6 ± 0.8 kcal/mol
* C=C1CON(C)C1(C)NO.F, energy change +16.1 ± 0.8 kcal/mol; activation energy 64.5 ± 0.8 kcal/mol
* C/C(=N/O)N(C)OCC(C)F, energy change +3.3 ± 0.8 kcal/mol; activation energy 95.1 ± 0.8 kcal/mol

C[C@H]1O[C@@H]2C[C@](N)(S)[C@H]12
* C[C@H]1O[C@@H]2C[C@]([NH3+])([S-])[C@H]12, energy change +22.7 ± 0.6 kcal/mol; activation energy 33.0 ± 0.6 kcal/mol
* C[C@H]1O[C@@H]2CC(=N)[C@H]12.S, energy change +16.1 ± 0.6 kcal/mol; activation energy 41.7 ± 0.6 kcal/mol
* C/C=C/C(N)(S)CC=O, energy change -19.2 ± 0.6 kcal/mol; activation energy 46.8 ± 2.1 kcal/mol
* C[C@H]1O[C@H](C)C1C(N)=S, energy change -25.5 ± 0.6 kcal/mol; activation energy 60.5 ± 0.6 kcal/mol
* C[C@@H]1C[C@@H](CC(N)=S)O1, energy change -27.2 ± 0.6 kcal/mol; activation energy 61.2 ± 0.6 kcal/mol
* C[C@@H](O)[C@@H]1C=C[C@]1(N)S, energy change -3.3 ± 0.6 kcal/mol; activation energy 64.2 ± 0.7 kcal/mol
* CC=O.NC1(S)C=CC1, energy change +11.4 ± 0.6 kcal/mol; activation energy 66.0 ± 0.6 kcal/mol

C[C@H]1CCO[C@H](N)O1
* CC(CCO)OC=N, energy change +3.0 ± 0.6 kcal/mol; activation energy 54.9 ± 0.6 kcal/mol
* CC(O)CCOC=N, energy change +2.7 ± 0.6 kcal/mol; activation energy 55.5 ± 0.6 kcal/mol
* C/C=C/COC(N)O, energy change +12.2 ± 0.6 kcal/mol; activation energy 79.7 ± 0.6 kcal/mol
* C=C[C@H](C)O[C@@H](N)O, energy change +12.0 ± 0.6 kcal/mol; activation energy 83.9 ± 0.6 kcal/mol

C=C([C@H](C)F)[C@@](C)(Cl)OCC
* C=C(OCC)C(=C)C(C)F.Cl, energy change +16.2 ± 0.8 kcal/mol; activation energy 36.1 ± 0.8 kcal/mol
* C/C(Cl)=C(/C)C(C)F.CC=O, energy change +6.0 ± 0.8 kcal/mol; activation energy 51.3 ± 0.8 kcal/mol
* C=CC(=C)C(C)(Cl)OCC.F, energy change +14.8 ± 0.8 kcal/mol; activation energy 62.0 ± 0.8 kcal/mol
* C=C.C=C([C@H](C)F)[C@](C)(O)Cl, energy change +18.3 ± 0.8 kcal/mol; activation energy 67.9 ± 0.8 kcal/mol

CC1=C(Cl)ON1
* CC(=N)C(=O)Cl, energy change -69.9 ± 0.4 kcal/mol; activation energy 16.9 ± 0.4 kcal/mol

C/C(CC#N)=C(\[O-])O
* C=C(C)C(=O)O.[C-]#N, energy change +9.0 ± 0.6 kcal/mol; activation energy 20.1 ± 0.6 kcal/mol
* C/C([C-]=O)=C\C#N.O, energy change +31.4 ± 0.6 kcal/mol; activation energy 42.1 ± 0.6 kcal/mol
* CC1=C([O-])OC(=N)C1, energy change +0.2 ± 0.6 kcal/mol; activation energy 66.7 ± 0.6 kcal/mol

C#CC1=CCC1.OC1=CNC1
* C=C(C1=CCC1)C1(O)C=NC1, energy change -47.1 ± 0.8 kcal/mol; activation energy 26.7 ± 0.8 kcal/mol
* O[C@]12C=C=C3CC[C@@H]3[C@H]1NC2, energy change -29.3 ± 0.8 kcal/mol; activation energy 28.7 ± 0.8 kcal/mol
* O[C@]12CN[C@H]1C=C=C1CC[C@H]12, energy change -26.7 ± 0.8 kcal/mol; activation energy 31.8 ± 0.8 kcal/mol
* O[C@]12CN[C@H]1C=C=C1CC[C@@H]12, energy change -28.0 ± 0.8 kcal/mol; activation energy 32.1 ± 0.8 kcal/mol

C=C=C1C(=O)OCCC1C
* C#CC1=C(O)OCCC1C, energy change +13.1 ± 0.4 kcal/mol; activation energy 47.6 ± 0.5 kcal/mol
* C=CC(=C=O)C(C)CC=O, energy change +6.3 ± 0.4 kcal/mol; activation energy 64.4 ± 0.4 kcal/mol
* C=C=C(C(=O)O)C(C)C=C, energy change +5.5 ± 0.4 kcal/mol; activation energy 74.2 ± 0.5 kcal/mol

C/C=C(\C)N1C(=O)CCC1C
* C=CCCC(=O)/N=C(\C)CC, energy change +19.4 ± 0.8 kcal/mol; activation energy 58.8 ± 0.8 kcal/mol
* C=C=CC.CC1CCC(O)=N1, energy change +46.2 ± 0.8 kcal/mol; activation energy 69.0 ± 0.8 kcal/mol
* C=CCCC(=O)N/C(C)=C/C, energy change +17.8 ± 0.8 kcal/mol; activation energy 85.5 ± 0.8 kcal/mol
* C/C=C(C)/N=C(\C)CCC=O, energy change +27.1 ± 0.8 kcal/mol; activation energy 89.8 ± 0.8 kcal/mol
* C/C=C\C.CC1=NC(=O)CC1, energy change +22.4 ± 0.8 kcal/mol; activation energy 112.0 ± 0.8 kcal/mol

CC(C)C(C)(Cl)[SiH2]CN
* C=C([SiH2]CN)C(C)C.Cl, energy change +18.9 ± 0.6 kcal/mol; activation energy 50.8 ± 0.6 kcal/mol
* C/C(=[SiH]/CN)C(C)C.Cl, energy change +38.1 ± 0.6 kcal/mol; activation energy 65.8 ± 0.6 kcal/mol
* C/C(=[SiH]\CN)C(C)C.Cl, energy change +38.1 ± 0.6 kcal/mol; activation energy 67.1 ± 0.7 kcal/mol
* CC(C)[C@](C)(Cl)[Si@H]1CN1.[H][H], energy change +32.3 ± 0.6 kcal/mol; activation energy 76.2 ± 0.7 kcal/mol

O=C(F)N(O)CCO
* F.O=C1OCCN1O, energy change +0.5 ± 0.6 kcal/mol; activation energy 43.0 ± 0.6 kcal/mol
* ON1CCOC1(O)F, energy change +3.6 ± 0.6 kcal/mol; activation energy 46.7 ± 0.6 kcal/mol
* O.O=C(F)/N=C\CO, energy change -18.9 ± 0.6 kcal/mol; activation energy 68.5 ± 0.6 kcal/mol
* O.O=C(F)/N=C/CO, energy change -20.1 ± 0.6 kcal/mol; activation energy 70.1 ± 0.6 kcal/mol
* C=CN(O)C(=O)F.O, energy change +10.9 ± 0.6 kcal/mol; activation energy 70.2 ± 0.6 kcal/mol
* C=CO.O/N=C(\O)F, energy change +29.6 ± 0.6 kcal/mol; activation energy 72.0 ± 0.6 kcal/mol
* O=C=NO.OCCF, energy change +34.3 ± 0.6 kcal/mol; activation energy 92.7 ± 0.6 kcal/mol